Retro-[2+2] cycloaddition, calculated (gas phase, electronic energies; closed-shell steps only)

barrier in kcal/mol
C=C(C)[C@@H]1O[C@H](C)C1=C>>C=C(C)C=O.C=C=CC  66 ± 2
[SiH3][C@@H]1CO[C@@]1(Cl)Br>>C=C[SiH3].O=C(Cl)Br  54 ± 1
NO[C@@H](O)[C@@]1(C=S)NCO1>>C=O.N=C(C=S)C(O)ON  37 ± 1
CC[C@@]1(F)CO[C@@H]1C>>C/C=C(\F)CC.C=O  68 ± 2
C=C1OC(C)N1O>>C/C=N\O.C=C=O  36 ± 1
C=C(C)C[C@@H]1CO[C@H]1C>>C=CCC(=C)C.CC=O  65 ± 1